Calculated start, saddle point and product (electronic energies, gas phase; machine-learned potential, ±1.8 kJ/mol)

NC(=O)NCO → C=O.N=C(N)O (loss of formaldehyde)

Reactant (Å):
N 0.019 0.595 -0.309
C 0.658 -0.616 -0.156
O 0.527 -1.303 0.842
N 1.432 -0.993 -1.228
C -0.959 0.925 0.703
O -2.042 0.034 0.753
H -0.226 0.838 -1.255
H 2.025 -1.781 -1.040
H 1.844 -0.265 -1.782
H -0.439 0.958 1.659
H -1.364 1.906 0.471
H -1.676 -0.800 1.066

Transition state (Å), 138 kJ/mol above it:
N 0.062 0.649 -0.339
C 0.550 -0.549 -0.308
O 0.143 -1.430 0.571
N 1.490 -1.031 -1.167
C -1.425 0.975 0.822
O -1.909 -0.144 1.124
H 0.376 1.229 -1.102
H 1.903 -1.908 -0.901
H 2.092 -0.373 -1.623
H -0.811 1.522 1.544
H -1.959 1.621 0.117
H -0.715 -1.060 0.983

Product (Å), at 106 kJ/mol:
N 0.527 0.731 -0.522
C 0.853 -0.502 -0.448
O 0.094 -1.392 0.195
N 1.942 -1.120 -1.018
C -2.257 1.030 0.966
O -2.174 -0.160 1.180
H 1.210 1.248 -1.063
H 2.174 -2.015 -0.623
H 2.728 -0.530 -1.218
H -1.470 1.551 0.409
H -3.124 1.595 1.332
H -0.702 -0.936 0.532

Changing bonds at start, saddle and product (Å; atoms numbered as listed): N1–C5 1.45, 1.91, 3.17; O6–H12 0.96, 1.51, 1.79; O3–H12 2.27, 1.02, 0.98


O=C1CS[SiH2]O1 → O=CCS[SiH]=O

Reactant (Å):
O 1.814 0.349 -1.543
C 0.921 0.159 -0.775
C -0.097 1.237 -0.422
S -1.254 0.768 0.909
Si -0.515 -1.217 0.917
O 0.732 -1.035 -0.167
H -0.654 1.473 -1.326
H 0.453 2.124 -0.119
H -1.459 -2.219 0.408
H 0.017 -1.634 2.219

Transition state (Å), 261 kJ/mol above it:
O 1.016 -0.408 -1.856
C 0.425 -0.160 -0.872
C -0.250 1.130 -0.396
S -1.270 0.794 1.079
Si -0.073 -0.933 1.156
O 1.392 -0.600 0.727
H -0.879 1.517 -1.196
H 0.556 1.820 -0.162
H -0.480 -1.147 -0.441
H -0.480 -2.010 2.063

Product (Å), at 134 kJ/mol:
O -0.276 0.140 -2.734
C 0.029 -0.074 -1.589
C -0.125 0.955 -0.495
S -1.285 0.331 0.778
Si 0.045 -0.844 1.854
O 1.506 -1.006 1.489
H -0.553 1.869 -0.895
H 0.839 1.144 -0.025
H 0.441 -1.044 -1.266
H -0.661 -1.464 2.984

Changing bonds at start, saddle and product (Å; atoms numbered as listed): C2–O6 1.35, 1.92, 3.54; Si5–H9 1.47, 1.66, 3.15; C2–H9 3.57, 1.41, 1.10